Lowest calculated barriers found (gas phase, electronic energies; products in contact; from a machine-learned potential, ±0.2 kcal/mol)

reaction, barrier, reaction energy (kcal/mol)
C/C([O-])=C/CO>>[CH2-]/C(O)=C/CO,52.2,+32.9
C=C([O-])CCO>>CC(=O)CC[O-],16.9,+11.2
C=C([O-])CCO>>C=C(O)[CH-]CO,51.2,+32.1
C=C([O-])CCO>>CC(=O)C[CH-]O,59.3,+46.6
C=C([O-])CCO>>[CH-]=C(O)CCO,63.1,+41.9
C=C([O-])CCO>>C/C([O-])=C\CO,67.1,+5.8
C=C([O-])CCO>>C/C([O-])=C/CO,71.0,+1.4
C=C([O-])CCO>>C#C[O-].C=C.O,71.5,+32.1
C=C([O-])CCO>>C=C(C)[O-].C=O,72.6,+17.7
C=C([O-])CCO>>C=C1CCO1.[OH-],88.2,+50.5